Easiest reactions found, calculated (gas phase, electronic energies; reactants and products apart; closed-shell steps only; from a machine-learned potential)

O=C(CC(F)(F)F)B(O)O

| product | barrier (kcal/mol) | reaction energy (kcal/mol) |
|---|---|---|
| OB(O)CC(F)(F)F.[C-]#[O+] | 45.1 ± 0.7 | -5.2 ± 0.7 |
| F.O=C(C=C(F)F)B(O)O | 76.9 ± 0.7 | 27.3 ± 0.7 |
| O=BO.O=CCC(F)(F)F | 79.0 ± 0.7 | 26.3 ± 0.7 |

CC(Br)C1=CS1.CCC(C)(O)Br

| product | barrier (kcal/mol) | reaction energy (kcal/mol) |
|---|---|---|
| C=CC(C)(O)Br.C[C@H](Br)[C@H]1CS1 | 32.9 ± 0.9 | -30.2 ± 0.9 |

CC[C@]1(C)N(N)C[C@H]2[C@H](C)N21

| product | barrier (kcal/mol) | reaction energy (kcal/mol) |
|---|---|---|
| CCC1=NC(C)(CC)N(N)C1 | 63.6 ± 2.1 | -19.1 ± 0.8 |

C=CC(=O)CB(O)O

| product | barrier (kcal/mol) | reaction energy (kcal/mol) |
|---|---|---|
| C=CC(=C)OB(O)O | 29.1 ± 0.6 | -13.5 ± 0.6 |
| C=C/C(O)=C/B(O)O | 61.4 ± 0.6 | 0.9 ± 0.6 |
| C=C/C(O)=C\B(O)O | 64.6 ± 0.6 | 8.8 ± 0.6 |
| CC1OB(O)CC1=O | 66.3 ± 0.6 | -6.7 ± 0.6 |
| O=C1CCOB(O)C1 | 69.8 ± 0.6 | -7.2 ± 0.6 |
| C=C=C(O)CB(O)O | 74.0 ± 0.6 | 28.4 ± 0.6 |

CC(=O)C1(C)COPC1

| product | barrier (kcal/mol) | reaction energy (kcal/mol) |
|---|---|---|
| C=POC/C(C)=C(/C)O | 53.2 ± 0.7 | 23.0 ± 0.6 |
| C=C(O)C1(C)COPC1 | 70.0 ± 0.6 | 11.3 ± 0.6 |
| CC(=O)C(C)(C=P)CO | 73.7 ± 0.6 | 28.7 ± 0.6 |
| C[C@]12COP(C1)[C@]2(C)O | 74.2 ± 0.6 | 8.3 ± 0.6 |
| C.CC12COP(C1)C2=O | 82.4 ± 0.6 | 21.4 ± 0.6 |
| CC1=COPC1.C[C]O | 85.6 ± 0.6 | 75.3 ± 0.6 |
| C=POCC(C)(C)C=O | 109.3 ± 2.1 | 19.4 ± 0.6 |

NC1(N)O[C@H]2C[C@]21O

| product | barrier (kcal/mol) | reaction energy (kcal/mol) |
|---|---|---|
| N=C(N)[C@]1(O)C[C@@H]1O | 19.2 ± 0.6 | -22.6 ± 0.6 |
| CC1OC(N)(N)C1=O | 71.2 ± 0.6 | -26.8 ± 0.6 |